Calculated reaction path (gas phase, electronic energies; ±0.3 kcal/mol)

CC(C)/C=C\C=O → CC1(C)CC=CO1

17
reactant, positions in Å
C 1.532 -0.811 -0.147
C 0.124 -0.955 0.432
C -0.889 -1.365 -0.637
C -0.314 0.272 1.193
C -0.509 1.540 0.783
C -0.357 2.117 -0.563
O -0.026 1.530 -1.571
H 1.841 -1.757 -0.590
H 1.557 -0.047 -0.920
H 2.249 -0.550 0.630
H 0.161 -1.761 1.169
H -0.580 -2.308 -1.089
H -0.950 -0.612 -1.418
H -1.879 -1.506 -0.204
H -0.506 0.108 2.248
H -0.830 2.257 1.528
H -0.581 3.197 -0.610

17
transition state, 53.8 kcal/mol above the reactant
C 1.213 -0.651 -0.628
C -0.150 -0.730 -0.078
C -1.066 -1.823 -0.503
C -0.590 0.215 0.917
C -0.008 1.517 1.070
C 0.415 2.250 -0.057
O 0.347 1.868 -1.241
H 1.598 -1.631 -0.902
H 1.190 0.023 -1.495
H 1.869 -0.142 0.084
H 0.044 -0.608 1.473
H -0.532 -2.753 -0.685
H -1.537 -1.519 -1.441
H -1.863 -1.982 0.223
H -1.585 0.025 1.320
H -0.081 2.019 2.022
H 0.776 3.268 0.157

17
product, -9.3 kcal/mol relative to the reactant
C 1.395 -0.629 -0.722
C -0.013 -0.238 -0.316
C -1.062 -1.060 -1.029
C -0.177 -0.232 1.221
C -0.149 1.238 1.537
C -0.179 1.914 0.392
O -0.198 1.151 -0.735
H 1.596 -1.663 -0.439
H 1.520 -0.527 -1.798
H 2.118 0.016 -0.223
H 0.633 -0.788 1.698
H -0.975 -2.108 -0.745
H -0.939 -0.981 -2.109
H -2.058 -0.708 -0.765
H -1.118 -0.695 1.527
H -0.147 1.676 2.520
H -0.203 2.978 0.220

Changing bonds at start, saddle and product (Å; atoms numbered as listed): C2-H11 1.09, 1.57, 2.18; C2-O7 3.20, 2.89, 1.46; C4-H11 2.09, 1.18, 1.09